Calculated relative energies of isomers, kJ/mol (gas phase, no zero-point energy; best shapes found; ±3 kJ/mol)

COC(=O)C(P)C(C)=O  0
COC(=O)C(O)C(C)=P  53
COC(=O)[C@H]1O[C@]1(C)P  113
C=C(P)O/C=C(\O)OC  221